Calculated relative energies of isomers, kJ/mol (gas phase, no zero-point energy; best shapes found; ±2 kJ/mol)

isomer,energy
NS/C=C\N=C=CO,0
C=C[S+](N)[C-](O)C#N,58
N=[S+][CH-]CN=C=CO,100
NSC1C[N+]1=C=C[O-],134
NSC1CN1C#CO,136